Calculated reaction energies (gas phase, no zero-point energy; reactants and products apart; from a machine-learned potential, ±0.7 kcal/mol)

reactant: C=CO.NC(=O)C[SiH3]
product: NC(O)(C[SiH3])CC=O
reaction energy: -8.1 kcal/mol

reactant: C=CO.NC(=O)C[SiH3]
product: CC(O)OC(=N)C[SiH3]
reaction energy: -13.2 kcal/mol

reactant: C=CO.NC(=O)C[SiH3]
product: C=CO[SiH2]CC(N)=O.[H][H]
reaction energy: -18.9 kcal/mol

reactant: C=CO.NC(=O)C[SiH3]
product: N=C(C[SiH3])OCCO
reaction energy: -1.6 kcal/mol

reactant: C=CO.NC(=O)C[SiH3]
product: NC(O)CC(=O)C[SiH3]
reaction energy: -10.3 kcal/mol

reactant: C=CO.NC(=O)C[SiH3]
product: O=C(C[SiH3])NCCO
reaction energy: -17.5 kcal/mol

reactant: C=CO.NC(=O)C[SiH3]
product: NC(C[SiH3])OCC=O
reaction energy: 8.4 kcal/mol

* * *

reactant: C=CO.NC(=O)Cc1ccc(F)cc1
product: NC(=O)CC1=CC=C(F)C(CC=O)C1
reaction energy: 1.0 kcal/mol

reactant: C=CO.NC(=O)Cc1ccc(F)cc1
product: NC(=O)CC1(CC=O)C=CC(F)=CC1
reaction energy: 1.6 kcal/mol

* * *

reactant: C=CO.CC(=O)NCCO
product: CC(O)(CC=O)NCCO
reaction energy: -2.9 kcal/mol

reactant: C=CO.CC(=O)NCCO
product: C=COC(C)(O)NCCO
reaction energy: 7.0 kcal/mol

reactant: C=CO.CC(=O)NCCO
product: CC(=O)NCCOC(C)O
reaction energy: -22.3 kcal/mol

reactant: C=CO.CC(=O)NCCO
product: C=C(NCCO)OCCO
reaction energy: 15.1 kcal/mol

reactant: C=CO.CC(=O)NCCO
product: C/C(=N/CCO)OCCO
reaction energy: 5.8 kcal/mol

reactant: C=CO.CC(=O)NCCO
product: CC(=O)N(CCO)CCO
reaction energy: -15.0 kcal/mol

* * *

reactant: C=CO.CN(C)CC(N)=O
product: C=COC(=O)CN(C)C.N
reaction energy: 5.1 kcal/mol

reactant: C=CO.CN(C)CC(N)=O
product: CN(C)CC(=O)C(O)CN
reaction energy: -4.3 kcal/mol